Lowest calculated barriers found (electronic energies, gas phase; products in contact; ±2 kJ/mol)

{"reactant": "CSC(Cl)CCC[O-]", "reactions_kj_mol": [{"product": "CS[C-](Cl)CCCO", "reaction_energy": 18, "barrier": 29, "type": "[1,5] hydrogen shift"}, {"product": "CSC1CCCO1.[Cl-]", "reaction_energy": -157, "barrier": 34, "type": "loss of chloride"}, {"product": "CS/C=C/CCO.[Cl-]", "reaction_energy": -167, "barrier": 88, "type": "loss of chloride"}, {"product": "CSC(Cl)[CH-]CCO", "reaction_energy": 89, "barrier": 103, "type": "[1,4] hydrogen shift"}, {"product": "CS/C=C\\CCO.[Cl-]", "reaction_energy": -140, "barrier": 105, "type": "loss of chloride"}, {"product": "C[S-].ClC1CCCO1", "reaction_energy": -44, "barrier": 125}, {"product": "CSC(Cl)C[CH-]CO", "reaction_energy": 104, "barrier": 178, "type": "[1,3] hydrogen shift"}, {"product": "COCCCC([S-])Cl", "reaction_energy": -70, "barrier": 227, "type": "[1,6] shift of a group"}]}
{"reactant": "[O-]CCCCCl", "reactions_kj_mol": [{"product": "C1CCOC1.[Cl-]", "reaction_energy": -165, "barrier": 15, "type": "loss of chloride"}, {"product": "C=CCCO.[Cl-]", "reaction_energy": -163, "barrier": 55, "type": "loss of chloride"}, {"product": "OCCC[CH-]Cl", "reaction_energy": 55, "barrier": 57, "type": "[1,5] hydrogen shift"}, {"product": "OC[CH-]CCCl", "reaction_energy": 85, "barrier": 165, "type": "[1,3] hydrogen shift"}]}